[1,2] shift of a group: 6 computed examples (gas phase, electronic energies; closed-shell steps only)

(barrier; kcal/mol)
C=C(C)N1SCN1C | C=C(C)/N=S1/CN1C | 33 ± 2
Cn1[c-][n+](C)cc1C=O | Cc1nc(C=O)cn1C | 59 ± 1
O[C@H]1ONC[C@@H](Cl)[C@H]1Cl | [O-][NH+]1CC(Cl)C(Cl)C1O | 60 ± 2
Cn1[c-][n+](C)cc1C=O | Cc1ncc(C=O)n1C | 62 ± 1
CP(CS)C(C)(O)C(=O)Cl | CC(C(=O)Cl)=P(C)(O)CS | 70 ± 2
CCP(CO)ON | C=P(O)(CC)ON | 71 ± 1